Isomers, calculated energies in kJ/mol (gas phase, electronic energies; best shapes found; ±3 kJ/mol)

| isomer | energy |
|---|---|
| CC(=O)C(C)C(O)=S | 0 |
| C/C(O)=C(\C)C(O)=S | 13 |
| C/C(O)=C(/C)C(O)=S | 21 |
| CC(=C=O)C(C)(O)S | 87 |
| CC1=C(O)SC1(C)O | 88 |

| isomer | energy |
|---|---|
| N#CCCc1cccs1 | 0 |
| N#CC/C=C1/C=CCS1 | 63 |
| N#CC[C@H]1[C@@H]2C=CS[C@@H]21 | 112 |
| N#C[C@H]1C[C@@]12C=CCS2 | 118 |
| C=C=CC(=S)CCC#N | 183 |
| C=C=NC1C=CSC1=C | 213 |
| C1=C[C@]23CCC2=N[C@H]1S3 | 254 |

| isomer | energy |
|---|---|
| C=C(Cl)CNBF | 0 |
| C=C(F)CNBCl | 60 |
| FC1(Cl)CBNC1 | 91 |
| C=[NH+][BH-]1CC1(F)Cl | 320 |

| isomer | energy |
|---|---|
| CC/C(N)=N/C(=O)Br | 0 |
| C/C=C(/N)NC(=O)Br | 39 |
| NC1(/N=C(\O)Br)CC1 | 155 |

| isomer | energy |
|---|---|
| N#CCC([O-])(F)CCO | 0 |
| N=C1CC([O-])(F)CCO1 | 51 |
| N#CCC(O)(F)[CH-]CO | 174 |

| isomer | energy |
|---|---|
| O=C1OBC=NO1 | 0 |
| O=C1O[BH-]2C=N[O+]21 | 92 |
| O=NC1BOC1=O | 143 |

| isomer | energy |
|---|---|
| COC(=O)CCC(C)F | 0 |
| COC(=O)[C@@H](C)[C@@H](C)F | 1 |
| CO[C@]1(O)C[C@H]1[C@@H](C)F | 155 |

| isomer | energy |
|---|---|
| CC(=O)NCCO[N+](=O)[O-] | 0 |
| CC1(O[N+](=O)[O-])NCCO1 | 55 |
| CC(=O)[NH+]([O-])CCON=O | 166 |

| isomer | energy |
|---|---|
| N=C1N=C[C@@H](O)[C@H]1O | 0 |
| N=C1N=CC(O)CO1 | 22 |
| N/C(C=O)=N/C=C/O | 30 |
| NC1=N[C@H]2[C@@H](O)[C@H]2O1 | 36 |
| N[C@]12N=C[C@@H](O)[C@H]1O2 | 70 |

| isomer | energy |
|---|---|
| C[C@H]1C[C@@]2(C)CP(C)[C@@H]1O2 | 0 |
| CC1=CP(C)CC(C)(O)C1 | 8 |
| CC(=O)CP(C)C=C(C)C | 35 |
| CC(=O)C/C(C)=C\P(C)C | 37 |
| C[C@H]1C#P(C)C[C@@](C)(O)C1 | 255 |